Easiest reactions found, calculated (electronic energies, gas phase; relative to separate molecules; products apart, ions in contact; closed-shell steps only; from a machine-learned potential)

O=NC(CF)c1cccs1
  [O-]/[NH+]=C(/CF)c1cccs1   Ea = 195 ± 3 kJ/mol, ΔE -51 ± 3 kJ/mol
  FCC1=NO[C@H]2C=CS[C@@H]12   Ea = 242 ± 3 kJ/mol, ΔE -41 ± 3 kJ/mol
  C=C(N=O)c1cccs1.F   Ea = 246 ± 3 kJ/mol, ΔE 28 ± 3 kJ/mol
  O/N=C(/CF)c1cccs1   Ea = 271 ± 3 kJ/mol, ΔE -83 ± 3 kJ/mol
  O=N[C@H]1[C@H](F)[C@@]12C=CCS2   Ea = 386 ± 3 kJ/mol, ΔE 127 ± 3 kJ/mol
  O=N/C(CF)=C1\C=CCS1   Ea = 401 ± 3 kJ/mol, ΔE 29 ± 9 kJ/mol
  C=C=CC(=S)C(CF)N=O   Ea = 454 ± 3 kJ/mol, ΔE 197 ± 3 kJ/mol

* * *

C=C(C)CBc1cccs1
  C[C@]12CB[C@]13C=C[C@H](C2)S3   Ea = 217 ± 3 kJ/mol, ΔE 157 ± 3 kJ/mol
  CC1(C)CBc2sccc21   Ea = 347 ± 3 kJ/mol, ΔE -68 ± 3 kJ/mol
  C=C(C)/C=[BH-]/C1=[S+]CC=C1   Ea = 359 ± 3 kJ/mol, ΔE 129 ± 9 kJ/mol

* * *

C=C(CCC)C(C)SCC
  C/C=C(/C)CCC.CC=S   Ea = 176 ± 3 kJ/mol, ΔE 87 ± 3 kJ/mol
  C=C.C=C(C)C(C)SCC   Ea = 261 ± 3 kJ/mol, ΔE 102 ± 3 kJ/mol
  C=C(CCC)C(C)=S.CC   Ea = 326 ± 9 kJ/mol, ΔE 62 ± 3 kJ/mol

* * *

C=C(/C=C/C(C)C)SCC
  CCSC1=CC(C(C)C)C1   Ea = 178 ± 3 kJ/mol, ΔE 29 ± 3 kJ/mol
  C=C.CC(=S)/C=C/C(C)C   Ea = 196 ± 3 kJ/mol, ΔE 83 ± 3 kJ/mol
  C=C=CCC(C)C.CC=S   Ea = 247 ± 3 kJ/mol, ΔE 157 ± 3 kJ/mol
  C/C=[S+]/[C-](C)/C=C/C(C)C   Ea = 302 ± 9 kJ/mol, ΔE 121 ± 3 kJ/mol
  C=C1S[C@H](C)[C@H]1CC(C)C   Ea = 396 ± 3 kJ/mol, ΔE -16 ± 3 kJ/mol

* * *

NC1CCC=C1N=O
  N=CCCC=C=NO   Ea = 176 ± 2 kJ/mol, ΔE 66 ± 2 kJ/mol
  NC1CC=C/C1=[NH+]\[O-]   Ea = 194 ± 2 kJ/mol, ΔE -30 ± 2 kJ/mol
  N/C=C(/N=O)C1CC1   Ea = 335 ± 9 kJ/mol, ΔE 51 ± 2 kJ/mol
  CC/C=C(\C=N)N=O   Ea = 441 ± 2 kJ/mol, ΔE 49 ± 2 kJ/mol

* * *

C/C(=C/S)NO.NC(=C=S)CCl
  C/C(C=S)=[NH+]\O.N/C(=C/[S-])CCl   Ea = 79 ± 9 kJ/mol, ΔE -20 ± 9 kJ/mol
  C/C(C=[SH+])=N\O.N/C(=C/[S-])CCl   Ea = 125 ± 9 kJ/mol, ΔE -6 ± 9 kJ/mol

* * *

NC(=O)CC(N=O)c1ccccc1
  N=C(O)CC(N=O)c1ccccc1   Ea = 195 ± 4 kJ/mol, ΔE 53 ± 4 kJ/mol
  N=C1C[C@H](N=O)[C@@]2(C=CC=CC2)O1   Ea = 318 ± 4 kJ/mol, ΔE 165 ± 4 kJ/mol
  O=N[C@H]1CC(=O)N[C@]12C=CC=CC2   Ea = 342 ± 4 kJ/mol, ΔE 94 ± 4 kJ/mol
  CC(N=O)c1ccccc1.N=C=O   Ea = 362 ± 4 kJ/mol, ΔE 67 ± 4 kJ/mol
  N=C1C[C@H](N=O)[C@H]2C=CC=C[C@@H]2O1   Ea = 366 ± 4 kJ/mol, ΔE 173 ± 4 kJ/mol

* * *

CC(=O)OBCCl
  CC1=[O+]C[BH-](Cl)O1   Ea = 160 ± 2 kJ/mol, ΔE -42 ± 2 kJ/mol
  CC=O.O=BCCl   Ea = 207 ± 2 kJ/mol, ΔE 55 ± 2 kJ/mol
  C=C=O.OBCCl   Ea = 268 ± 2 kJ/mol, ΔE 125 ± 2 kJ/mol

* * *

O=NC(CO)c1cccs1
  C=O.O/N=C/c1cccs1   Ea = 120 ± 3 kJ/mol, ΔE 5 ± 3 kJ/mol
  OCC1=NO[C@H]2C=CS[C@@H]12   Ea = 242 ± 3 kJ/mol, ΔE -41 ± 3 kJ/mol
  OC/C(=N\O)c1cccs1   Ea = 255 ± 3 kJ/mol, ΔE -81 ± 3 kJ/mol

* * *

CC(C)BCc1ccc(F)cc1
  C[C@H]1BCC2=C[C@H](C1)C(F)=CC2   Ea = 396 ± 4 kJ/mol, ΔE 191 ± 4 kJ/mol

* * *

CCNNCC.N/C=C(\O)P
  CCNN(CC)C(O)(P)CN   Ea = 254 ± 3 kJ/mol, ΔE -69 ± 3 kJ/mol

* * *

O=P([O-])(O)OCCO
  O=P(=O)[O-].OCCO   Ea = 183 ± 2 kJ/mol, ΔE 77 ± 2 kJ/mol
  O=P(O)(O)O[CH-]CO   Ea = 287 ± 2 kJ/mol, ΔE 239 ± 2 kJ/mol
  O=P1(O)OCCO1.[OH-]   Ea = 383 ± 2 kJ/mol, ΔE 209 ± 2 kJ/mol